Calculated reactions, lowest barriers found (gas phase, electronic energies; reactants and products apart; closed-shell steps only; machine-learned potential)

reaction, barrier, reaction energy (kcal/mol)
Br.N#CC/C=C/O>>N=C(Br)C/C=C/O,28.8 ± 0.5,-5.7 ± 0.5
Br.N#CC/C=C/O>>N#CCC(Br)CO,42.1 ± 0.5,-18.8 ± 0.5
Br.CO/C=C/O>>COC(Br)CO,16.5 ± 0.4,-25.2 ± 0.5
Br.CO/C=C/O>>COCC(O)Br,24.7 ± 0.4,-23.3 ± 0.5
Br.CO/C=C/O>>CBr.O/C=C/O,48.4 ± 0.4,-5.5 ± 0.5
Br.CO/C=C/O>>CO.O/C=C/Br,52.2 ± 0.4,-2.7 ± 0.5
Br.CC(=O)N/C=C/O>>C[C@H](O)/N=C\[C@@H](O)Br,69.5 ± 0.6,+7.4 ± 0.6
Br.O/C=C/CCO>>OCCCC(O)Br,20.4 ± 0.5,-21.1 ± 0.5
Br.O/C=C/CCO>>OCCC(Br)CO,35.9 ± 0.5,-20.0 ± 0.5
Br.O/C=C/c1ccc(Cl)cc1>>OC(Br)Cc1ccc(Cl)cc1,22.9 ± 0.8,-19.5 ± 0.8
Br.O/C=C/c1ccc(Cl)cc1>>OC(Br)/C=C1\C=CC(Cl)=CC1,36.2 ± 0.8,+12.8 ± 0.8
Br.O/C=C/c1ccc(Cl)cc1>>O/C=C/[C@@]1(Br)C=C[C@@H](Cl)C=C1,36.7 ± 0.8,+16.3 ± 0.8
Br.O/C=C/c1ccc(Cl)cc1>>O/C=C/C1(Br)C=CC(Cl)=CC1,38.8 ± 0.9,+15.5 ± 0.8
Br.O/C=C/c1ccc(Cl)cc1>>O/C=C/C1=CC=C(Cl)C(Br)C1,39.3 ± 0.9,+8.5 ± 0.8
Br.O/C=C/c1ccc(Cl)cc1>>O/C=C/C1=C[C@H](Br)[C@@H](Cl)C=C1,42.3 ± 0.9,+10.6 ± 0.8
Br.O/C=C\CO>>Br.O=CCCO,4.3 ± 0.4,-7.5 ± 0.4
Br.O/C=C\CO>>OCCC(O)Br,18.8 ± 0.4,-20.5 ± 0.5
Br.O/C=C\CO>>O.O/C=C\CBr,24.7 ± 0.4,-7.4 ± 0.5
Br.O/C=C\CO>>OCC(Br)CO,34.8 ± 0.4,-17.1 ± 0.4
Br.O/C=C\CO>>O.OC/C=C\Br,41.9 ± 0.4,-0.3 ± 0.4